Calculated reactions, lowest barriers found (electronic energies, gas phase; reactants and products apart; closed-shell steps only)

Reactant: COC1=NN(C)[C@H]2C[C@H]2C1
Product: C=CC/C=N/C.COC#N
Barrier: 53.8 ± 0.8 kcal/mol
Reaction energy: 13.8 ± 0.7 kcal/mol

Reactant: COC1=NN(C)[C@H]2C[C@H]2C1
Product: COC1=NN(C)C=C(C)C1
Barrier: 65.5 ± 0.7 kcal/mol
Reaction energy: -15.1 ± 0.7 kcal/mol

Reactant: COC1=NN(C)[C@H]2C[C@H]2C1
Product: C=N[C@H]1C[C@H]1CC(=N)OC
Barrier: 67.3 ± 0.8 kcal/mol
Reaction energy: -8.9 ± 0.7 kcal/mol

Reactant: COC1=NN(C)[C@H]2C[C@H]2C1
Product: C=C1CCC(OC)=NN1C
Barrier: 70.5 ± 0.7 kcal/mol
Reaction energy: -12.0 ± 0.7 kcal/mol

Reactant: COC1=NN(C)[C@H]2C[C@H]2C1
Product: COC1=NN(C)C(C)C=C1
Barrier: 78.3 ± 2.1 kcal/mol
Reaction energy: -9.4 ± 0.7 kcal/mol

Reactant: BC.C#CCC[Si](C)(C)Cl
Product: CB/C=C/CC[Si](C)(C)Cl
Barrier: -1.4 ± 0.7 kcal/mol
Reaction energy: -51.4 ± 0.7 kcal/mol

Reactant: BC.C#CCC[Si](C)(C)Cl
Product: C#CCC[Si](C)(Cl)CBC.[H][H]
Barrier: 24.5 ± 0.7 kcal/mol
Reaction energy: -2.0 ± 0.7 kcal/mol

Reactant: BC.C#CCC[Si](C)(C)Cl
Product: C=C(BC)CC[Si](C)(C)Cl
Barrier: 26.0 ± 0.7 kcal/mol
Reaction energy: -49.5 ± 0.7 kcal/mol

Reactant: BC.C#CCC[Si](C)(C)Cl
Product: BC[Si](C)(C)Cl.C#CCC
Barrier: 73.4 ± 0.7 kcal/mol
Reaction energy: -5.8 ± 0.7 kcal/mol